Ring closure (ring of 6), calculated reaction energy and barrier (gas phase, no zero-point energy; closed-shell steps only)

reaction energy, barrier in kcal/mol
CC/C(C=O)=C/C(O)=S | CCC1=COSC(O)=C1 | +22.5 ± 0.6 | 38.0 ± 0.7
C=CC#CC1=NOC(=N)OC1 | N=C1OCC2=C=C=CCN2O1 | +47.8 ± 0.8 | 60.9 ± 0.8
C=CC#CC(C)=C(C)C | CC1=C=C=CCC1(C)C | +35.7 ± 0.4 | 87.2 ± 2.0
C#CC(=[OH+])C[N+](=O)[O-] | O=[N+]1CC(O)=C=CO1 | +23.7 ± 0.6 | 26.4 ± 0.6